Lowest calculated barriers found (gas phase, electronic energies; relative to separate molecules; products apart, ions in contact)

Start: C#CCC(C(=O)[O-])C(F)(F)F
1. O=C1OC=[C-]CC1C(F)(F)F; energy change 99 ± 3 kJ/mol, Ea = 106 ± 3 kJ/mol
2. [C-]#CCC(C(=O)O)C(F)(F)F; energy change 111 ± 3 kJ/mol, Ea = 153 ± 3 kJ/mol
3. C#CC/C(=C(\[O-])O)C(F)(F)F; energy change 62 ± 3 kJ/mol, Ea = 193 ± 3 kJ/mol
4. C=C=CO/C([O-])=C/C(F)(F)F; energy change 97 ± 3 kJ/mol, Ea = 199 ± 3 kJ/mol
5. C=C=CO/C([O-])=C\C(F)(F)F; energy change 102 ± 3 kJ/mol, Ea = 208 ± 3 kJ/mol
6. C#CCC(C(=O)[O-])=C(F)F.F; energy change 38 ± 3 kJ/mol, Ea = 275 ± 3 kJ/mol
7. O=C1OCC1C(F)(F)F.[C-]#C; energy change 240 ± 3 kJ/mol, Ea = 276 ± 3 kJ/mol
Start: C=NOC(=C)Br.COC1=NC1Cl
1. C=NO[C@H](Br)C[C@@]1(OC)N=C1Cl; energy change -117 ± 4 kJ/mol, Ea = 145 ± 9 kJ/mol
Start: CS(=O)(=O)CC(C#N)C(=O)[O-]
1. CS(=O)([O-])=CC(C#N)C(=O)O; energy change 96 ± 3 kJ/mol, Ea = 99 ± 3 kJ/mol
2. CS(=O)(=O)C/C(C#N)=C(\[O-])O; energy change 15 ± 3 kJ/mol, Ea = 208 ± 3 kJ/mol
3. COC(=O)C(C#N)CS(=O)[O-]; energy change 65 ± 3 kJ/mol, Ea = 307 ± 3 kJ/mol
4. CS(=O)[O-].N#CC1COC1=O; energy change 134 ± 3 kJ/mol, Ea = 310 ± 4 kJ/mol
Start: NCC(NCS)=C(Cl)Cl
1. NC/C(=[NH+]/C[S-])C(Cl)Cl; energy change 86 ± 3 kJ/mol, Ea = 106 ± 3 kJ/mol
2. NCC([NH2+]C[S-])=C(Cl)Cl; energy change 100 ± 3 kJ/mol, Ea = 152 ± 3 kJ/mol
3. C=NC(CN)=C(Cl)Cl.S; energy change 87 ± 3 kJ/mol, Ea = 202 ± 3 kJ/mol
4. SCNC1(C(Cl)Cl)CN1; energy change 57 ± 3 kJ/mol, Ea = 279 ± 3 kJ/mol
Start: CC(=N)C(C)=C=C1CO1
1. CC1=C(C)/C(=C2\CO2)N1; energy change 29 ± 3 kJ/mol, Ea = 178 ± 3 kJ/mol
2. C=C(C#CCO)C(C)=N; energy change -81 ± 3 kJ/mol, Ea = 225 ± 3 kJ/mol
3. C.CC(=C=C1CO1)C#N; energy change 38 ± 3 kJ/mol, Ea = 427 ± 3 kJ/mol
Start: CC(C)NCO.NC1C(F)=C1Cl
1. CC(C)NCO[C@]1(F)[C@@H](Cl)[C@H]1N; energy change -206 ± 4 kJ/mol, Ea = 167 ± 4 kJ/mol